Calculated reaction path (electronic energies, gas phase; ±0.6 kcal/mol)

NC(=O)[C@@]1(Cl)CN[C@@H]1F → C=NC(F)/C(Cl)=C(/N)O

Start (Å)
N -1.30 -2.07 -0.35
C -0.19 -1.32 -0.25
O 0.94 -1.76 -0.38
C -0.34 0.15 0.07
Cl -2.02 0.72 0.17
C 0.53 0.65 1.25
N 1.09 1.70 0.36
C 0.55 1.07 -0.81
F -0.10 1.93 -1.64
H -1.20 -3.04 -0.59
H -2.21 -1.66 -0.27
H 1.24 -0.12 1.55
H -0.02 1.04 2.10
H 2.09 1.83 0.38
H 1.25 0.49 -1.42

Saddle point (Å), 45.5 kcal/mol above the start
N -1.03 -2.26 0.02
C -0.16 -1.24 -0.21
O 1.05 -1.48 -0.31
C -0.74 0.11 -0.27
Cl -2.33 0.19 -1.01
C 0.96 1.09 1.38
N 1.33 1.03 0.12
C 0.18 1.20 -0.74
F -0.36 2.45 -0.49
H -0.66 -3.18 -0.09
H -2.01 -2.12 -0.09
H 1.57 0.60 2.13
H 0.18 1.78 1.65
H 1.89 0.22 -0.15
H 0.46 1.19 -1.79

Product (Å), 13.4 kcal/mol from the start
N -1.15 -2.48 -0.38
C -0.38 -1.36 -0.23
O 0.84 -1.67 0.25
C -0.81 -0.10 -0.51
Cl -2.37 0.09 -1.26
C 1.55 1.72 1.24
N 1.21 0.95 0.29
C -0.06 1.17 -0.36
F -0.83 2.10 0.34
H -0.63 -3.32 -0.52
H -1.97 -2.37 -0.96
H 2.51 1.54 1.72
H 0.93 2.53 1.59
H 1.35 -0.83 0.27
H 0.13 1.64 -1.33

Bond lengths, start to saddle to product (Å; atoms in order): C4–C6 1.55, 2.57, 3.46; N7–H14 1.01, 1.02, 1.79; O3–H14 3.85, 1.90, 0.98


C=CCO/C=C/CO → C=CCC(C=O)CO ([3,3] sigmatropic shift)

Start (Å)
C 0.26 0.64 -0.90
C 1.36 0.45 -0.17
O 1.48 0.24 1.16
C 0.27 0.21 1.92
C -0.46 -1.09 1.77
C -1.76 -1.17 1.52
C 0.35 0.88 -2.37
O -0.27 -0.16 -3.12
H -0.73 0.59 -0.46
H 2.34 0.47 -0.63
H -0.36 1.05 1.66
H 0.60 0.33 2.95
H 0.14 -1.98 1.90
H -2.37 -0.29 1.38
H -2.27 -2.13 1.46
H -0.17 1.79 -2.65
H 1.40 0.99 -2.66
H 0.05 -1.00 -2.77

Saddle point (Å), 36.5 kcal/mol above the start
C -0.01 0.82 -0.75
C 1.15 0.84 0.00
O 1.21 1.25 1.21
C 0.20 0.02 2.45
C 0.02 -1.08 1.62
C -0.88 -1.00 0.58
C 0.00 0.46 -2.20
O -1.17 -0.22 -2.63
H -0.86 1.38 -0.39
H 2.03 0.35 -0.42
H -0.59 0.76 2.54
H 0.95 0.02 3.22
H 0.78 -1.85 1.61
H -1.73 -0.34 0.63
H -0.94 -1.81 -0.14
H 0.03 1.37 -2.81
H 0.90 -0.12 -2.44
H -1.24 -1.03 -2.12

Product (Å), -14.9 kcal/mol from the start
C 0.19 0.61 -0.47
C 1.70 0.71 -0.52
O 2.31 1.75 -0.42
C -0.63 -0.79 2.72
C 0.20 -0.70 1.68
C -0.24 -0.67 0.25
C -0.30 0.63 -1.92
O -1.71 0.58 -2.03
H -0.19 1.49 0.04
H 2.23 -0.24 -0.69
H -1.70 -0.86 2.57
H -0.27 -0.81 3.73
H 1.27 -0.64 1.87
H -1.33 -0.76 0.21
H 0.18 -1.53 -0.28
H 0.00 1.56 -2.39
H 0.16 -0.19 -2.48
H -2.00 -0.32 -1.89

Bond lengths, start to saddle to product (Å; atoms in order): O3–C4 1.42, 2.02, 4.99; C1–C6 3.64, 2.42, 1.53


CCC(=O)OC(F)(S)C(C)=O → CC(=O)C(F)=S.CCC(=O)O

Start (Å)
C -0.17 2.74 -0.74
C -0.92 1.60 -1.42
C -1.29 0.51 -0.46
O -2.40 0.17 -0.17
O -0.16 -0.05 0.07
C -0.29 -1.06 1.04
F -0.91 -0.54 2.12
S -1.12 -2.58 0.49
C 1.16 -1.44 1.42
C 2.07 -1.83 0.29
O 1.49 -1.41 2.57
H 0.77 2.40 -0.32
H -0.77 3.17 0.06
H 0.04 3.53 -1.46
H -1.85 1.95 -1.88
H -0.30 1.16 -2.20
H -2.33 -2.00 0.41
H 2.27 -0.95 -0.32
H 2.99 -2.22 0.69
H 1.59 -2.56 -0.36

Saddle point (Å), 19.6 kcal/mol above the start
C -0.18 2.74 -0.73
C -0.95 1.62 -1.41
C -1.13 0.42 -0.54
O -2.28 -0.14 -0.53
O -0.13 0.02 0.12
C -0.31 -1.26 1.22
F -0.86 -0.54 2.21
S -1.23 -2.56 0.60
C 1.17 -1.53 1.50
C 2.03 -1.93 0.34
O 1.57 -1.43 2.64
H 0.81 2.40 -0.42
H -0.71 3.09 0.15
H -0.06 3.57 -1.42
H -1.94 1.93 -1.73
H -0.42 1.27 -2.30
H -2.21 -1.05 -0.06
H 2.24 -1.05 -0.26
H 2.96 -2.35 0.72
H 1.50 -2.65 -0.29

Product (Å), 1.2 kcal/mol from the start
C 0.56 2.65 -1.45
C -0.85 2.10 -1.47
C -0.97 0.77 -0.79
O -2.22 0.28 -0.86
O -0.07 0.19 -0.22
C -0.77 -1.98 1.48
F -1.66 -1.16 2.01
S -1.21 -3.17 0.50
C 0.64 -1.66 1.97
C 1.78 -2.14 1.13
O 0.75 -1.05 3.00
H 1.25 1.98 -1.96
H 0.92 2.75 -0.42
H 0.60 3.62 -1.93
H -1.56 2.77 -0.99
H -1.21 1.97 -2.50
H -2.24 -0.56 -0.39
H 1.72 -1.64 0.16
H 2.71 -1.90 1.63
H 1.70 -3.21 0.95

Changing bonds at start, saddle and product (Å; atoms numbered as listed): O5–C6 1.41, 1.69, 2.85; S8–H17 1.34, 1.91, 2.94; O4–H17 2.25, 1.03, 0.97